Calculated reaction path (gas phase, electronic energies; from a machine-learned potential, ±0.5 kcal/mol)

C/N=C(\C)C(S)SC(C)=O → CC1=C(S)SC(C)(O)N1C

Start (Å)
C 2.1 1.8 -0.0
N 1.4 0.6 -0.3
C 0.9 -0.1 0.6
C 0.9 0.2 2.1
C 0.2 -1.4 0.2
S 1.5 -2.7 0.2
S -0.6 -1.4 -1.4
C -1.9 -0.2 -1.0
C -2.8 0.1 -2.1
O -2.0 0.3 0.1
H 2.2 2.4 -0.9
H 1.5 2.4 0.7
H 3.0 1.6 0.5
H -0.1 0.7 2.3
H 1.7 0.8 2.3
H 0.9 -0.7 2.6
H -0.5 -1.7 1.0
H 0.7 -3.7 0.4
H -3.8 0.2 -1.7
H -2.5 1.1 -2.5
H -2.8 -0.6 -2.9

Saddle point (Å), 38 kcal/mol above the start
C 0.3 1.9 0.0
N 0.2 0.5 -0.3
C 0.8 -0.5 0.4
C 1.8 -0.1 1.5
C 0.3 -1.8 0.2
S 1.0 -3.2 0.8
S -0.4 -1.7 -1.5
C -1.1 -0.1 -0.8
C -1.7 0.7 -1.9
O -1.9 -0.4 0.2
H 0.2 2.4 -0.9
H -0.6 2.1 0.7
H 1.2 2.1 0.6
H 1.4 0.5 2.3
H 2.7 0.4 1.1
H 2.2 -1.1 2.0
H -0.9 -1.3 0.6
H -0.0 -3.7 1.5
H -2.1 1.7 -1.4
H -1.0 1.0 -2.6
H -2.6 0.2 -2.3

Product (Å), -3 kcal/mol from the start
C 0.0 1.8 0.4
N 0.2 0.4 -0.2
C 0.9 -0.6 0.5
C 1.9 -0.2 1.5
C 0.6 -1.8 0.1
S 1.4 -3.3 0.5
S -0.6 -1.8 -1.2
C -1.0 -0.1 -0.8
C -1.4 0.7 -2.1
O -2.2 0.0 0.0
H -0.3 2.5 -0.3
H -0.6 1.8 1.3
H 1.0 2.1 0.7
H 1.4 0.4 2.3
H 2.6 0.4 1.1
H 2.3 -1.1 1.9
H -2.1 -0.7 0.7
H 0.4 -3.9 1.1
H -1.8 1.7 -1.8
H -0.5 0.8 -2.7
H -2.2 0.2 -2.6

Bond lengths, start to saddle to product (Å; atoms in order): C5–H17 1.09, 1.33, 2.96; N2–C8 3.44, 1.59, 1.46; O10–H17 2.56, 1.39, 0.96


C=CC(C)OC#N → C/C=C/CN=C=O ([3,3] sigmatropic shift)

Start (Å)
C -0.6 2.0 -0.3
C -0.7 0.7 0.3
C 0.1 -0.4 -0.2
C -0.7 -1.7 -0.4
O 1.2 -0.8 0.8
C 2.1 0.2 0.9
N 2.9 1.0 1.1
H -1.2 2.8 0.1
H 0.1 2.2 -1.1
H -1.3 0.6 1.1
H 0.7 -0.1 -1.1
H -1.1 -2.0 0.5
H -0.0 -2.5 -0.8
H -1.4 -1.5 -1.2

Saddle point (Å), 18 kcal/mol above the start
C 0.0 1.9 -0.0
C -0.7 0.7 0.1
C -0.2 -0.4 -0.5
C -0.9 -1.7 -0.4
O 1.5 -0.8 0.5
C 1.9 0.3 0.8
N 2.0 1.5 1.1
H -0.2 2.8 0.6
H 0.6 2.1 -0.9
H -1.3 0.6 1.0
H 0.3 -0.3 -1.4
H -1.3 -1.9 0.6
H -0.2 -2.5 -0.6
H -1.7 -1.8 -1.1

Product (Å), -23 kcal/mol from the start
C 0.7 1.5 0.2
C -0.3 0.4 0.3
C -0.7 -0.3 -0.8
C -1.7 -1.4 -0.8
O 3.2 -0.6 1.6
C 2.5 0.3 1.3
N 1.8 1.3 1.1
H 0.2 2.5 0.6
H 1.0 1.7 -0.8
H -0.8 0.2 1.2
H -0.1 -0.1 -1.7
H -2.1 -1.5 0.2
H -1.2 -2.3 -1.1
H -2.5 -1.2 -1.5

Changing bonds at start, saddle and product (Å; atoms numbered as listed): C3–O5 1.48, 2.04, 4.55; C1–N7 3.84, 2.32, 1.45


C=C/C=C/C(OCOC)=[O+]/C → C=C/C=C/C(OC)=[O+]/C.C=O (loss of formaldehyde)

Start (Å)
C 1.1 1.8 3.5
C 1.1 0.5 2.9
C 0.6 0.2 1.6
C 0.5 1.1 0.6
C -0.1 0.9 -0.7
O -0.1 -0.2 -1.4
O -0.6 1.9 -1.3
C -1.1 1.8 -2.6
H 0.7 2.6 2.9
H 1.4 1.9 4.5
H 1.5 -0.3 3.5
H 0.4 -0.8 1.4
H 0.7 2.2 0.8
H -0.4 1.4 -3.3
H -2.0 1.1 -2.6
H -1.4 2.8 -2.8
C 0.6 -1.4 -1.0
O -0.1 -2.2 -0.1
C -1.1 -3.0 -0.7
H 1.6 -1.1 -0.5
H 0.8 -1.9 -2.0
H -1.9 -2.3 -1.1
H -0.7 -3.6 -1.6
H -1.5 -3.7 0.0

Saddle point (Å), 64 kcal/mol above the start
C 0.4 1.8 3.5
C 0.5 0.6 3.0
C 0.2 0.3 1.6
C -0.1 1.1 0.6
C -0.4 0.7 -0.7
O -0.5 -0.4 -1.2
O -0.7 1.8 -1.5
C -1.0 1.5 -2.9
H 0.0 2.6 3.0
H 0.6 1.9 4.6
H 0.9 -0.2 3.6
H 0.3 -0.8 1.3
H -0.2 2.2 0.8
H -0.2 1.0 -3.4
H -1.9 0.9 -2.9
H -1.2 2.5 -3.3
C 2.0 -2.0 -1.1
O 1.2 -2.3 -0.2
C -1.0 -2.4 -0.4
H 3.0 -2.1 -1.0
H 1.6 -1.5 -2.0
H -1.8 -1.6 -0.1
H -1.0 -2.7 -1.4
H -0.7 -3.0 0.4

Product (Å), +8 kcal/mol from the start
C 0.3 1.5 3.5
C 0.4 0.3 3.0
C 0.0 -0.1 1.6
C -0.6 0.7 0.7
C -0.8 0.4 -0.7
O -1.1 -0.8 -1.2
O -0.9 1.4 -1.4
C -1.2 1.2 -2.9
H -0.0 2.4 2.9
H 0.6 1.7 4.5
H 0.7 -0.5 3.6
H 0.3 -1.1 1.3
H -0.8 1.7 1.0
H -0.4 0.5 -3.3
H -2.2 0.7 -2.9
H -1.2 2.2 -3.3
C 3.0 -0.8 -1.2
O 1.8 -0.8 -1.0
C -1.2 -2.0 -0.4
H 3.6 -1.6 -0.8
H 3.4 -0.0 -1.8
H -1.7 -1.8 0.5
H -1.8 -2.7 -1.1
H -0.2 -2.4 -0.3

Bond lengths, start to saddle to product (Å; atoms in order): O6–C17 1.50, 2.87, 4.04; O18–C19 1.44, 2.23, 3.25; O6–C19 3.01, 2.21, 1.45